Computed reactions, easiest found (gas phase, electronic energies; products apart, ions in contact)

{"reactant": "C=CC(N)(C=O)CC", "reactions_kcal_mol": [{"product": "C=C.C=C/C(N)=C/O", "reaction_energy": 25.8, "barrier": 52.3, "error": 0.6, "type": "loss of ethylene"}, {"product": "C=C[C@]1(CC)N[C@H]1O", "reaction_energy": 16.0, "barrier": 57.9, "error": 0.6}, {"product": "C=C[C@]1(CC)N[C@@H]1O", "reaction_energy": 17.1, "barrier": 59.8, "error": 0.6}, {"product": "C=[C-]C([NH3+])(C=O)CC", "reaction_energy": 62.9, "barrier": 65.4, "error": 0.6, "type": "[1,3] hydrogen shift"}, {"product": "C=CC(=N)CC.[C-]#[O+].[H][H]", "reaction_energy": 26.5, "barrier": 68.5, "error": 0.6}]}
{"reactant": "O=C1[C@H](N=S)[C@@]1(F)Br", "reactions_kcal_mol": [{"product": "O=C1[N+]([S-])=CC1(F)Br", "reaction_energy": -39.8, "barrier": 4.5, "error": 2.1, "type": "[1,2] shift of a group"}, {"product": "O=C1SN=CC1(F)Br", "reaction_energy": -71.8, "barrier": 7.6, "error": 2.1, "type": "[1,3] shift of a group"}, {"product": "F/C(Br)=C1/C=NSO1", "reaction_energy": -45.8, "barrier": 13.0, "error": 2.1, "type": "[3,5] sigmatropic shift"}, {"product": "O=C1/C(=N\\S)C1(F)Br", "reaction_energy": -8.7, "barrier": 41.1, "error": 2.1, "type": "[1,3] hydrogen shift"}]}
{"reactant": "OCSCCN=C1CC1", "reactions_kcal_mol": [{"product": "C=C.[C-]#[N+]CCSCO", "reaction_energy": 9.4, "barrier": 49.4, "error": 0.6, "type": "retro-[2+1] cycloaddition"}, {"product": "C=C(C)/N=C/CSCO", "reaction_energy": -22.6, "barrier": 50.5, "error": 2.1}, {"product": "C=O.SCCN=C1CC1", "reaction_energy": 22.0, "barrier": 56.8, "error": 0.6, "type": "loss of formaldehyde"}, {"product": "OCSCCNC1=CC1", "reaction_energy": 21.8, "barrier": 100.5, "error": 0.6, "type": "[1,3] hydrogen shift"}]}
{"reactant": "CC([SiH3])(Cl)CCO", "reactions_kcal_mol": [{"product": "CC(CCO)[SiH2]Cl", "reaction_energy": -35.2, "barrier": 41.4, "error": 0.5}, {"product": "CC1(Cl)CCO[SiH2]1.[H][H]", "reaction_energy": -10.4, "barrier": 42.0, "error": 0.5, "type": "loss of hydrogen"}, {"product": "C=C([SiH3])CCO.Cl", "reaction_energy": 19.3, "barrier": 52.1, "error": 0.5, "type": "loss of hydrogen chloride"}, {"product": "C=CC(C)([SiH3])Cl.O", "reaction_energy": 12.3, "barrier": 68.3, "error": 0.5, "type": "loss of water"}, {"product": "CCC(C)(Cl)[SiH2]O", "reaction_energy": -43.9, "barrier": 72.1, "error": 0.6}]}
{"reactant": "CC(C)(C)CC(=O)S", "reactions_kcal_mol": [{"product": "CC(C)(C)CC(O)=S", "reaction_energy": 2.3, "barrier": 31.8, "error": 0.6, "type": "[1,3] hydrogen shift"}, {"product": "CC(C)(C)C=C=O.S", "reaction_energy": 30.7, "barrier": 64.0, "error": 0.6, "type": "loss of hydrogen sulfide"}, {"product": "CC(C)(C)C.O=C=S", "reaction_energy": -7.3, "barrier": 73.3, "error": 0.6}, {"product": "CC(C)(C)/C=C(\\O)S", "reaction_energy": 22.0, "barrier": 74.2, "error": 0.6, "type": "[1,3] hydrogen shift"}, {"product": "CC1(C)CC(=O)C1.S", "reaction_energy": 28.8, "barrier": 83.9, "error": 0.6, "type": "loss of hydrogen sulfide"}, {"product": "CC(C)(C)C(=O)CS", "reaction_energy": 7.4, "barrier": 99.0, "error": 0.6}]}
{"reactant": "CC[C@]1(N)C[C@]1(Br)CP", "reactions_kcal_mol": [{"product": "C=C(CP)C(=[NH2+])CC.[Br-]", "reaction_energy": -7.1, "barrier": 25.1, "error": 0.7, "type": "loss of bromide"}, {"product": "C/C=C1/CC1(Br)CP.N", "reaction_energy": 23.7, "barrier": 76.2, "error": 0.6, "type": "loss of ammonia"}]}